Easiest reactions found, calculated (gas phase, no zero-point energy; relative to the pair in contact; products in contact; closed-shell steps only)

C=NCc1ccc(C#N)cc1.[OH-]

| product | barrier (eV) | reaction energy (eV) |
|---|---|---|
| C=NCc1[c-]cc(C#N)cc1.O | 0.35 ± 0.04 | +0.30 ± 0.04 |
| O.[CH-]=NCc1ccc(C#N)cc1 | 0.47 ± 0.04 | +0.45 ± 0.04 |
| C=NCc1c[c-]c(C#N)cc1.O | 0.61 ± 0.04 | +0.40 ± 0.04 |
| C=NC[O-].N#Cc1ccccc1 | 3.80 ± 0.04 | +0.15 ± 0.04 |

C=[N+]([O-])[O-].OCC/C=C/CCl

| product | barrier (eV) | reaction energy (eV) |
|---|---|---|
| O=[N+]([O-])CC/C=C/CCO.[Cl-] | 0.72 ± 0.03 | -1.29 ± 0.03 |
| C=CC(CCO)O[N+](=C)[O-].[Cl-] | 0.99 ± 0.04 | -0.16 ± 0.03 |
| C=CC(CCO)C[N+](=O)[O-].[Cl-] | 1.15 ± 0.03 | -1.22 ± 0.03 |

C/N=C/C1CCC1.[Cl-]

| product | barrier (eV) | reaction energy (eV) |
|---|---|---|
| C[N-]/C=C/CCCCl | 2.68 ± 0.09 | +1.41 ± 0.02 |

CCC(=O)C=O.O=N[O-]

| product | barrier (eV) | reaction energy (eV) |
|---|---|---|
| C/C=C(\[O-])C=O.O=NO | 0.70 ± 0.03 | +0.62 ± 0.03 |
| C/C=C(\[O-])C(O)[N+](=O)[O-] | 1.32 ± 0.03 | +0.29 ± 0.03 |

C=NCC=O.[OH-]

| product | barrier (eV) | reaction energy (eV) |
|---|---|---|
| O.[CH-]=NCC=O | 0.18 ± 0.02 | +0.09 ± 0.02 |

C/N=C/c1ccc(F)cc1.C[O-]

| product | barrier (eV) | reaction energy (eV) |
|---|---|---|
| C/N=[C-]/c1ccc(F)cc1.CO | 0.36 ± 0.04 | +0.33 ± 0.04 |
| C/N=C/c1[c-]cc(F)cc1.CO | 0.67 ± 0.04 | +0.57 ± 0.04 |

C=NC.[OH-]

| product | barrier (eV) | reaction energy (eV) |
|---|---|---|
| C=N[CH2-].O | 0.22 ± 0.01 | -0.11 ± 0.01 |
| O.[CH-]=NC | 0.27 ± 0.01 | +0.22 ± 0.01 |

C/N=C\c1ccc(OC)cc1.[OH-]

| product | barrier (eV) | reaction energy (eV) |
|---|---|---|
| C/N=C\c1[c-]cc(OC)cc1.O | 0.26 ± 0.04 | +0.15 ± 0.04 |
| C/N=[C-]\c1ccc(OC)cc1.O | 0.44 ± 0.04 | +0.30 ± 0.04 |

C=NCc1cccs1.[Cl-]

| product | barrier (eV) | reaction energy (eV) |
|---|---|---|
| C=NC/C(Cl)=C\C=C/[S-] | 2.65 ± 0.03 | +1.47 ± 0.03 |
| C=NCCl.[c-]1cccs1 | 3.21 ± 0.03 | +2.75 ± 0.03 |

C=NCN.C[O-]

| product | barrier (eV) | reaction energy (eV) |
|---|---|---|
| CO.[CH-]=NCN | 0.61 ± 0.02 | +0.58 ± 0.02 |
| C=N[CH-]N.CO | 0.76 ± 0.02 | +0.73 ± 0.02 |

C=NCF.C[O-]

| product | barrier (eV) | reaction energy (eV) |
|---|---|---|
| C=N[CH-]F.CO | 0.11 ± 0.02 | -0.06 ± 0.02 |
| CO.[CH-]=NCF | 0.14 ± 0.02 | +0.12 ± 0.02 |

C=NCCc1ccccc1.[Cl-]

| product | barrier (eV) | reaction energy (eV) |
|---|---|---|
| C=N[CH2-].ClCc1ccccc1 | 3.68 ± 0.09 | +2.90 ± 0.03 |